Easiest computed reactions found for OCCN=C=S, by partner (electronic energies, gas phase; relative to separate molecules; products apart, ions in contact; closed-shell steps only; from a machine-learned potential)

trimethylamine: C[NH+](C)C.[S-]C1=NCCO1, barrier 12.8 ± 0.7 kcal/mol, ΔE -3.9 ± 0.7 kcal/mol
ozone: OCC/N=C1\OOOS1, barrier 15.7 ± 0.7 kcal/mol, ΔE -25.1 ± 0.6 kcal/mol
formonitrile oxide: OCC/N=c1\oncs1, barrier 15.9 ± 0.6 kcal/mol, ΔE -34.5 ± 0.7 kcal/mol
hydrogen chloride: OCCNC(=S)Cl, barrier 26.6 ± 0.5 kcal/mol, ΔE -6.8 ± 0.5 kcal/mol
phenol: O=C1C=CC=CC1C(=S)NCCO, barrier 30.9 ± 0.9 kcal/mol, ΔE +0.9 ± 0.9 kcal/mol
ethanol: CCOC(=S)NCCO, barrier 34.2 ± 0.6 kcal/mol, ΔE -20.3 ± 0.6 kcal/mol
methanol: CO/C(S)=N\CCO, barrier 35.4 ± 0.6 kcal/mol, ΔE -2.9 ± 0.6 kcal/mol
2-methoxybutadiene: COC1=CCC(=S)N(CCO)C1, barrier 37.3 ± 2.2 kcal/mol, ΔE -28.7 ± 0.8 kcal/mol
vinyl alcohol: CC(O)C(=S)/N=C\CO, barrier 38.8 ± 0.6 kcal/mol, ΔE -9.9 ± 0.6 kcal/mol
phosphine: OCC/N=C(\P)S, barrier 39.8 ± 0.5 kcal/mol, ΔE -3.2 ± 0.5 kcal/mol
dimethylborane: C.CBC(O)CN=C=S, barrier 39.9 ± 0.6 kcal/mol, ΔE +1.7 ± 0.6 kcal/mol
1,3-butadiene: C=CCCC(=S)/N=C/CO, barrier 41.0 ± 0.7 kcal/mol, ΔE -8.2 ± 0.7 kcal/mol
acetic acid: CC(=O)OCCN=C=S.O, barrier 41.9 ± 0.7 kcal/mol, ΔE -2.4 ± 0.7 kcal/mol
hydroxylamine: N#C[S-].OCC[NH2+]O, barrier 65.0 ± 0.6 kcal/mol, ΔE -2.8 ± 0.6 kcal/mol